Calculated relative energies of isomers, kJ/mol (electronic energies, gas phase; best shapes found)

isomer,energy
CC(=O)/C=C\CS,0
C/C(O)=C/C1CS1,18 ± 2
C=C(S)/C=C(/C)O,19 ± 2
C/C(O)=C/CC=S,30 ± 2
C=C(O)/C=C/CS,37 ± 2
C=C(O)/C=C\CS,47 ± 2

---

isomer,energy
C[C@H]1O[C@](C)(S)[C@@H](N)[C@@H]1N,0
C/C(S)=C(\N)[C@H](N)[C@@H](C)O,28 ± 3
CC(=S)[C@@H](N)[C@H](N)[C@@H](C)O,29 ± 3
CC(=S)[C@@H](N)[C@H]([NH3+])[C-](C)O,319 ± 3

---

isomer,energy
C[O+]=C(C)C,0
CC/C=[O+]/C,47 ± 1
C=[O+]CCC,100 ± 1
C/C=C/[OH+]C,125 ± 1
CC1C[O+]1C,130 ± 1
C=C[O+](C)C,154 ± 1

---

isomer,energy
C/C(=C/C(C)Br)CO,0
C/C(=C/CCBr)CO,2 ± 2
C[C@@H](Br)C[C@]1(C)CO1,32 ± 2
C[C@@H](Br)C[C@@]1(C)CO1,35 ± 2

---

isomer,energy
C=C1[C@@H](C)C[C@H](O)N1C,0
C=C(O)N(C)C(=C)CC,81 ± 3
C=C[C@@H]1CO[C@@H](C)N1C,83 ± 3
C=CC(=C)N(C)C(C)O,89 ± 3

---

isomer,energy
C/C(=N/C(F)Br)C1=NCCC1,0
CC(/N=C(/F)Br)=C1\CCCN1,10 ± 3
CC1=N[C@@](F)(Br)[C@@]12CCCN2,28 ± 3
CC1=NC(F)(Br)[NH+]2CCC[C-]12,83 ± 3

---

isomer,energy
C=CP(C)N,0
CC1CP1N,12 ± 1
CC1NP1C,36 ± 1
CC=P(C)=N,76 ± 2
C=P(N)=CC,141 ± 2

---

isomer,energy
CCC(=O)Cl,0
CC(=O)CCl,38 ± 1
CC(Cl)C=O,54 ± 2
C=CC(O)Cl,92 ± 1
C[C@@H]1O[C@@H]1Cl,136 ± 1

---

isomer,energy
C=C(C#N)C(=O)CN,0
N#C/C(=C\C=O)CN,13 ± 2
N#CC1(CN)CC1=O,104 ± 2
N=C=C(C=C=O)CN,127 ± 2
N#C[C-]1C[NH2+]C(=O)C1,167 ± 2

---

isomer,energy
O=C=C(O)N=O,0
O=CC(=O)N=O,11 ± 9
O=CC1=NOO1,189 ± 2
O=NC1=COO1,335 ± 2